Loss of methanethiol, calculated (gas phase, no zero-point energy; closed-shell steps only; machine-learned potential, ±0.5 kcal/mol)

(barrier; kcal/mol)
C=C(N)C(N)SC | C=C(N)C=N.CS | 46.3
CCC(NOC)SC | CC/C=N/OC.CS | 52.5
CCC(S)OC | CCC=O.CS | 80.5
NCCC(=O)CS | CS.O=C1CCN1 | 84.1
CPC(OC=O)SC | C/P=C\OC=O.CS | 58.8